[1,3] hydrogen shift, calculated (electronic energies, gas phase; closed-shell steps only)

(barrier, reaction energy; kcal/mol)
C/C(Br)=C(\S)N(N)C(C)O | C[C@@H](Br)C(=S)N(N)[C@H](C)O | 38.8 ± 0.7 | -19.0 ± 0.7
COC[C@]1(N)NC=NN[C@@H]1N | COC[C@]1([NH3+])N=C[N-]N[C@@H]1N | 43.4 ± 0.8 | +26.3 ± 0.8
OC(=S)C(F)COCCl | O/C(S)=C(\F)COCCl | 63.9 ± 0.6 | +13.2 ± 0.6
CC(Cl)OC#C/C=C/N | CC(Cl)OC#CCC=N | 65.7 ± 0.6 | +1.9 ± 0.6
CO[C@H](C)[C@H](O)C(C)=O | C=C(O)[C@@H](O)[C@@H](C)OC | 70.7 ± 0.4 | +12.8 ± 0.4
C=C1O[C@H](C=O)[C@H]1C | C=C1O/C(=C/O)C1C | 72.2 ± 0.3 | +10.4 ± 0.3
CC1(N)OC[SiH2]C1=O | CC1(N)OC[SiH]=C1O | 75.4 ± 0.6 | +25.2 ± 0.6
CNC(C)(C)OC1(C)CC1=O | CNC(C)(C)OC1(C)C=C1O | 75.7 ± 0.8 | +15.4 ± 0.8
C=C1CCNSC1C(C)=O | C=C(O)C1SNCCC1=C | 76.0 ± 0.7 | +14.1 ± 0.7
CC1=N[C@](C)(CO)[C@@H](S)O1 | C=C1N[C@](C)(CO)[C@@H](S)O1 | 78.2 ± 0.7 | +15.7 ± 0.7